Isomers by computed energy, kcal/mol (electronic energies, gas phase; best shapes found)

isomer,energy
C/C=C/C#C/C(C)=N\C,0.0
C=CC=C=CC(=C)NC,4.1 ± 0.6
C=C(C#C/C=C/C)NC,4.7 ± 0.6
CCC=C=C1C=C1NC,43.7 ± 0.7

isomer,energy
CC1(C)[C@@H]2[C@@H](Cl)OC[C@@H]21,0.0
CC1(C)[C@H]2CO[C@@H]1[C@@H]2Cl,12.8 ± 0.6
CC1(C)[C]OCC1CCl,36.7 ± 0.6

isomer,energy
C=C1[C@H](O)[C@@](C)(S)CCN1C,0.0
C=C(C=O)N(C)CCC(C)S,14.0 ± 0.8
C=C(C(O)C(C)=S)N(C)CC,19.7 ± 0.8
C=C[C@H](O)[C@@](C)(S)CCN=C,21.3 ± 0.8
C=C(CO)N(C)CCC(C)=S,22.7 ± 0.8
CN1CC[C@]2(C)SC[C@@H]1[C@@H]2O,69.8 ± 0.8

isomer,energy
C[C@H]1CC=N[C@@H]1CN,0.0
C=C[C@H]1CN[C@H](C)N1,13.9 ± 0.6
C=CC(CN)/N=C/C,21.3 ± 0.6
C=CNC(C=C)CN,24.8 ± 0.6
C=[C-]C(CN)[NH2+]C=C,95.5 ± 0.6

isomer,energy
CC(C)=NC(C)C(C)C,0.0
CN=C(C(C)C)C(C)C,5.8 ± 0.6
C=NC(C(C)C)C(C)C,9.9 ± 0.6
CC(C)C1N(C)C1(C)C,18.1 ± 0.6

isomer,energy
CNC(=O)/N=C(\C)C(=O)F,0.0
C=NC(O)/N=C(\C)C(=O)F,28.1 ± 0.7
C=NO/C=N\C(C)C(=O)F,55.1 ± 0.7
CC(/N=C\[N+](C)=O)=C(\[O-])F,59.8 ± 0.7
C/C(=N\C1ON1C)C(=O)F,71.2 ± 0.7

isomer,energy
O/N=C(/S)N/N=C\S,0.0
O/N=C(\[S-])N/[NH+]=C/S,18.7 ± 0.6
O=N[C@]1(S)NN[C@H]1S,26.3 ± 0.6
O=N[C@]1([S-])[NH2+]N[C@H]1S,35.7 ± 0.6
O=[NH+][C@]1([S-])NN[C@H]1S,38.5 ± 0.6
O=N[C@]1(S)N[NH2+][C@H]1[S-],41.9 ± 0.6
[O-]N[C@]1(S)N=[NH+][C@H]1S,46.8 ± 2.1

isomer,energy
CO[C@H]1C=N[C@@H](C=O)[C@H]1C,0.0
COC(C=N)C/C=C/C=O,10.6 ± 0.7
C=CC(C=O)N/C=C/OC,23.0 ± 0.7

isomer,energy
CCC(C)(C=S)CC,0.0
C=CC(C)(CC)CS,1.8 ± 0.6
CC[C@]1(C)CC[C@@H]1S,2.4 ± 0.6

isomer,energy
CCN1CNC(C)N1,0.0
C/C=N/N(CC)CN,4.8 ± 0.6
C/C=N\N(CC)CN,6.5 ± 0.6
C/C=N/CN(N)CC,11.3 ± 0.6
C=NC(C)NNCC,11.9 ± 0.6
C/C=N\CN(N)CC,13.2 ± 0.6